[1,3] hydrogen shift, calculated reaction energy and barrier (gas phase, electronic energies; closed-shell steps only; from a machine-learned potential)

(reaction energy, barrier; kcal/mol)
- C[C@@H]1CN[C@@H](S)[C@H]1SN → C[C@@H]1C[NH2+][C@@H]([S-])[C@H]1SN: 17 ± 1, 29 ± 1
- OC[C@@H]1CNC=C[C@H]1S → OC[C@@H]1C[NH+]=CC[C@H]1[S-]: 31 ± 1, 40 ± 1
- CC1=C=C(CO)C=C1O → CC1=C=C(CO)CC1=O: -17 ± 2, 52 ± 2
- C=C1NOC(C)(C)OC1P → CC1=NOC(C)(C)OC1P: -15 ± 1, 52 ± 1
- CC(=N)[C@@H]1[C@H](C)[C@H]1C[SiH3] → C=C(N)[C@@H]1[C@H](C)[C@H]1C[SiH3]: 4 ± 1, 68 ± 1
- C/C=N/NC(=N)CO → C=CNNC(=N)CO: 7 ± 1, 69 ± 1
- CC1(Cl)CCCSN1CC=O → CC1(Cl)CCCSN1/C=C/O: 9 ± 1, 69 ± 1
- CC(=O)[C@@H]1C[C@H]1/C=C\C(F)(F)F → C/C(O)=C1/CC1/C=C\C(F)(F)F: 21 ± 1, 71 ± 1
- CONC(C)C(=N)Br → CON/C(C)=C(/N)Br: 6 ± 1, 72 ± 1
- NCCC(=[NH2+])O[B-](F)(F)F → NC/C=C(\[NH3+])O[B-](F)(F)F: 28 ± 1, 89 ± 1